Isomers, calculated energies in kJ/mol (gas phase, electronic energies; best shapes found; ±2 kJ/mol)

isomer,energy
CP(C)C(=O)CN,0
CP(C)/C(O)=C\N,32
CP(C)[C@@H]1O[C@@H]1N,75
C[PH](C)=C(O)C=N,145

---

isomer,energy
CC(C)(F)CC=S,0
CC(C)(F)/C=C/S,7
C[C@]1(F)C[C@H](S)C1,24